[1,3] hydrogen shift, calculated barrier and reaction energy (gas phase, no zero-point energy; closed-shell steps only; ±0.6 kcal/mol)

(barrier, reaction energy; kcal/mol)
CC=C=C(N)C#COC | C=C/C=C(/N)C#COC | 68 | -19
N/N=C1/CCCC1=O | NNC1=CCCC1=O | 78 | 5
C=C1CC(N)=CC=N1 | C=C1CC(=N)CC=N1 | 70 | 4
C[C@@H](O)O[C@](C)(N)S | C[C@@H](O)O[C@](C)([NH3+])[S-] | 29 | 11
C=NC(C)(C)[SiH2]C(C)=S | C=NC(C)(C)/[SiH]=C(\C)S | 54 | 23
CCOC(N)C1CC1 | CCOC([NH3+])[C-]1CC1 | 80 | 77
CC/C(CO)=N/O | C/C=C(\CO)NO | 68 | 14
C=C1NCN(C)C2=C1C2 | CC1=NCN(C)C2=C1C2 | 61 | -9
CC(/C=C/O)CO | CC(CO)CC=O | 63 | -8
O=NSC(=O)C1CC=CC1=O | O=NSC(=O)C1=C(O)C=CC1 | 70 | 4
COC(C)C(=O)SC#N | CO/C(C)=C(/O)SC#N | 77 | 17